Addition: 6 computed examples (gas phase, no zero-point energy; relative to separate molecules; closed-shell steps only; ±0.8 kcal/mol)

(barrier, reaction energy; kcal/mol)
C=C(S)C1CN1.N/C=C(/S)CO>>C[C@](S)([C@@H]1CN1)[C@@H](N)C(=S)CO  15  -24
CCN1NN1N.O=C1[C@@]23C=C[C@@]12O3>>CCN1NN1N[C@@]1(O)[C@@]23C=C[C@@]12O3  31  -12
COC(S)C#N.O=CC/C=C/O>>CO[C@@H](C#N)S[C@@H](O)C/C=C/O  37  -15
O=C/C=C\O.S=C1CCCS1>>O=C=C[C@@H](O)S[C@@H]1CCCS1  38  -7
CNSC(C)C.O=C/C=C/F>>CC(C)SNCC(C=O)CF  51  -24
CC(O)NS.Oc1ccco1>>C[C@@](O)(NS)[C@H]1C=C[C@H](O)O1  68  -11